Hydrogen transfer between molecules: 4 computed examples (gas phase, no zero-point energy; relative to separate molecules; products in contact; machine-learned potential)

reaction energy in eV
C1=CCOCN=1.CN1CC=NC1 | C1=C[N-]COC1.CN1CC#[N+]C1 | 0.98 ± 0.09
CC(C)=CN=N.ClC1=[C-][S+]=CC1 | CC(C)=CN=[N-].ClC1=C=[S+]CC1 | -0.32 ± 0.09
CNNC1=CS1.O=C(S)OCBr | CN/[NH+]=C1/CS1.O=C([S-])OCBr | -0.27 ± 0.04
N/C(O)=C\P.OC/C=C(/O)F | [NH2+]=C(O)CP.[O-]/C(F)=C/CO | -0.47 ± 0.03